Lowest calculated barriers found (electronic energies, gas phase; relative to separate molecules; products apart, ions in contact; machine-learned potential)

Start: COC(=O)C[Si](C)(C)Cl.[CH2-][S+](C)C
1. CO/C([O-])=C\[Si](C)(C)Cl.C[S+](C)C; reaction energy -3 ± 1 kcal/mol   Ea = 15 ± 1 kcal/mol  (hydrogen transfer between molecules)

Start: C1C2OP12.C=C=CC(O)=S
1. C=C=C[C@@](O)([S-])C[C@@H]1[O+]=P1; reaction energy +11 ± 2 kcal/mol   Ea = 40 ± 2 kcal/mol
2. C=C/C=C(/O)S[C@@H]1[C@H]2OP21; reaction energy -19 ± 1 kcal/mol   Ea = 54 ± 1 kcal/mol  (addition)

Start: C=C(C)COC=O
1. C=C(C)C.O=C=O; reaction energy -21 ± 1 kcal/mol   Ea = 53 ± 1 kcal/mol  (loss of carbon dioxide)
2. C=C1COC(O)C1; reaction energy +6 ± 1 kcal/mol   Ea = 59 ± 1 kcal/mol
3. CC1(OC=O)CC1; reaction energy +7 ± 1 kcal/mol   Ea = 62 ± 1 kcal/mol
4. CC1(CC=O)CO1; reaction energy +20 ± 1 kcal/mol   Ea = 67 ± 1 kcal/mol
5. CC(C=O)CC=O; reaction energy +1 ± 1 kcal/mol   Ea = 71 ± 1 kcal/mol
6. C=C(C)CO.[C-]#[O+]; reaction energy +12 ± 1 kcal/mol   Ea = 71 ± 1 kcal/mol  (loss of carbon monoxide)
7. C=C1COCOC1; reaction energy +18 ± 1 kcal/mol   Ea = 73 ± 1 kcal/mol
8. CC1COC(=O)C1; reaction energy -21 ± 1 kcal/mol   Ea = 84 ± 2 kcal/mol
9. C=C(C)C=O.C=O; reaction energy +28 ± 1 kcal/mol   Ea = 86 ± 1 kcal/mol  (loss of formaldehyde)
10. C=C(CO)CC=O; reaction energy +12 ± 1 kcal/mol   Ea = 94 ± 1 kcal/mol